Calculated reaction energies (gas phase, electronic energies; ±3 kJ/mol)

reaction, reaction energy (kJ/mol)
C=C1CCCN(C#N)C1C -> C/C=C1\CCCN=C=NC1 | +59
C=C1CCCN(C#N)C1C -> C=CC(=C)CCCN=C=N | +82
C=C1CCCN(C#N)C1C -> C/C=C(\C)CC/C=N/C#N | +49
C=C1CCCN(C#N)C1C -> C/C=C(\C)CC/C=N\C#N | +49
C=C1CCCN(C#N)C1C -> C=CCC(=C)C(C)N=C=N | +93
C=C1CCCN(C#N)C1C -> C=CC(=C)CCCNC#N | +67
C=C1CCCN(C#N)C1C -> C=CCC(=C)C(C)NC#N | +74
C/C=C/N=C/C=C\O -> C/C=C/N/C=C\C=O | -17